Lowest calculated barriers found (electronic energies, gas phase; reactants and products apart; closed-shell steps only)

**NO.O=C(Cl)COC(F)(F)F**
* Cl.O=C(COC(F)(F)F)NO, barrier 5.3 ± 0.8 kcal/mol   reaction energy -13.3 ± 0.8 kcal/mol
* Cl.NOC(=O)COC(F)(F)F, barrier 18.6 ± 0.8 kcal/mol   reaction energy -10.8 ± 0.8 kcal/mol
* O=C(CCl)[NH2+][O-].OC(F)(F)F, barrier 29.1 ± 0.8 kcal/mol   reaction energy 16.8 ± 0.8 kcal/mol
* NOC(O)(Cl)COC(F)(F)F, barrier 35.3 ± 0.8 kcal/mol   reaction energy -11.8 ± 0.8 kcal/mol

---

**N#CCCC(=O)Cl.[SiH4]**
* N#CCCC=O.[SiH3]Cl, barrier 36.8 ± 0.6 kcal/mol   reaction energy -25.5 ± 0.6 kcal/mol
* N#CCCC(Cl)O[SiH3], barrier 38.9 ± 0.6 kcal/mol   reaction energy -35.3 ± 0.6 kcal/mol
* Cl.N#CCCC(=O)[SiH3], barrier 48.2 ± 0.6 kcal/mol   reaction energy 1.6 ± 0.6 kcal/mol
* [SiH3]/N=C1/CCC(Cl)O1, barrier 48.8 ± 0.6 kcal/mol   reaction energy -27.9 ± 0.6 kcal/mol
* O=C(Cl)CC/C=N/[SiH3], barrier 54.1 ± 0.6 kcal/mol   reaction energy -21.4 ± 0.6 kcal/mol

---

**C#CC1SC(=O)SC1=N**
* C#Cc1sc(=O)sc1N, barrier 59.3 ± 0.7 kcal/mol   reaction energy -7.8 ± 0.6 kcal/mol
* N=C1C=C=COC(=S)S1, barrier 63.3 ± 0.6 kcal/mol   reaction energy 32.5 ± 0.6 kcal/mol

---

**O=C(Cl)CCF.P**
* O=C(CCF)[PH3]Cl, barrier 21.8 ± 0.5 kcal/mol   reaction energy 10.4 ± 0.5 kcal/mol
* OC(P)(Cl)CCF, barrier 49.8 ± 0.5 kcal/mol   reaction energy -5.2 ± 0.5 kcal/mol
* O=CCCF.PCl, barrier 55.0 ± 0.5 kcal/mol   reaction energy -3.0 ± 0.5 kcal/mol
* FCCC(Cl)OP, barrier 68.0 ± 0.5 kcal/mol   reaction energy -11.1 ± 0.5 kcal/mol

---

**C=C(CF)ON.CNC1(S)CC1**
* CNC1(SCC(CF)ON)CC1, barrier 57.8 ± 1.0 kcal/mol   reaction energy -19.9 ± 0.8 kcal/mol

---

**C=C/C(=N/C)C(O)NC**
* C=C/C(C=O)=N/C.CN, barrier 38.5 ± 0.6 kcal/mol   reaction energy 14.4 ± 0.6 kcal/mol

---

**C=C(S)C(Cl)CCC**
* C=C(S)/C=C/CC.Cl, barrier 51.1 ± 0.6 kcal/mol   reaction energy 15.5 ± 0.6 kcal/mol
* CCCC(Cl)C(C)=S, barrier 56.4 ± 0.6 kcal/mol   reaction energy -3.4 ± 0.6 kcal/mol
* CCC[C@H](Cl)[C@@H]1CS1, barrier 58.8 ± 2.1 kcal/mol   reaction energy -1.8 ± 0.6 kcal/mol
* C=C(S)CC(Cl)CC, barrier 65.7 ± 0.6 kcal/mol   reaction energy -0.1 ± 0.6 kcal/mol
* C#CC(Cl)CCC.S, barrier 88.6 ± 0.6 kcal/mol   reaction energy 37.1 ± 0.6 kcal/mol
* C=C=C(Cl)CCC.S, barrier 89.8 ± 0.6 kcal/mol   reaction energy 34.7 ± 0.6 kcal/mol

---

**C=C=C(CF)CCBr**
* Br.C=C=C(C=C)CF, barrier 58.2 ± 0.6 kcal/mol   reaction energy 19.0 ± 0.6 kcal/mol
* C=CBr.CC#CCF, barrier 58.7 ± 0.6 kcal/mol   reaction energy 27.8 ± 0.6 kcal/mol
* C=C(F)C(=C)CCBr, barrier 62.2 ± 0.6 kcal/mol   reaction energy -16.4 ± 0.6 kcal/mol
* C#CC(=C)CCBr.F, barrier 67.4 ± 0.6 kcal/mol   reaction energy 11.0 ± 0.6 kcal/mol
* C=C1CC1(F)CCBr, barrier 73.4 ± 2.1 kcal/mol   reaction energy 6.5 ± 0.6 kcal/mol

---

**CC1=CC(C)(CCl)CC1**
* CC1=CCC(C)=C1.CCl, barrier 74.2 ± 0.6 kcal/mol   reaction energy 20.6 ± 0.6 kcal/mol

---

**NC#C/C=N/C/C=C/N**
* N=C=C=CNC/C=C/N, barrier 43.6 ± 0.6 kcal/mol   reaction energy -3.2 ± 0.6 kcal/mol
* N=CCC/N=C/C#CN, barrier 66.0 ± 0.6 kcal/mol   reaction energy -2.4 ± 0.6 kcal/mol
* N=C=C/C=N/C/C=C/N, barrier 74.2 ± 0.6 kcal/mol   reaction energy -14.9 ± 0.6 kcal/mol
* NC1=C=C=NCCC1N, barrier 75.9 ± 0.6 kcal/mol   reaction energy -2.8 ± 0.6 kcal/mol

---

**CBC.CCC(=O)Cl**
* CCC(Cl)OB(C)C, barrier 8.5 ± 0.6 kcal/mol   reaction energy -46.8 ± 0.6 kcal/mol
* CBCl.CCC(C)=O, barrier 30.2 ± 0.6 kcal/mol   reaction energy -21.7 ± 0.6 kcal/mol
* CB(C)CCC(=O)Cl.[H][H], barrier 30.6 ± 0.6 kcal/mol   reaction energy 2.2 ± 0.6 kcal/mol
* C.CBCCC(=O)Cl, barrier 38.6 ± 0.6 kcal/mol   reaction energy -2.0 ± 0.6 kcal/mol

---

**NOC(C=O)/N=C/C=C(\N)O**
* N=C(O)/C=C\NC(C=O)ON, barrier 8.7 ± 0.8 kcal/mol   reaction energy -2.3 ± 0.8 kcal/mol
* NOC(C=O)/N=C/CC(N)=O, barrier 48.3 ± 0.8 kcal/mol   reaction energy -10.1 ± 0.8 kcal/mol
* N/C(O)=C\C/N=C\C=O.N=O, barrier 56.0 ± 0.8 kcal/mol   reaction energy 44.7 ± 0.8 kcal/mol